Calculated reactions, lowest barriers found (gas phase, electronic energies; reactants and products apart; closed-shell steps only; machine-learned potential)

Reactant: Cc1ccoc1C.NCC(P)=S
Product: CC1=CCOC1(C)SC(=P)CN
Reaction energy: -23 ± 4 kJ/mol
Barrier: 154 ± 4 kJ/mol

Reactant: Cc1ccoc1C.NCC(P)=S
Product: C[C@H]1C=CO[C@]1(C)PC(=S)CN
Reaction energy: -23 ± 4 kJ/mol
Barrier: 211 ± 4 kJ/mol

* * *

Reactant: O[C@H]1N[C@]1(P)C(F)=S
Product: O/C=[NH+]\C(P)=C(\F)[S-]
Reaction energy: -34 ± 2 kJ/mol
Barrier: 104 ± 2 kJ/mol

Reactant: O[C@H]1N[C@]1(P)C(F)=S
Product: NC(P)(C=O)C(F)=S
Reaction energy: -51 ± 2 kJ/mol
Barrier: 188 ± 2 kJ/mol

Reactant: O[C@H]1N[C@]1(P)C(F)=S
Product: N=C(O)/C(P)=C(/F)S
Reaction energy: -73 ± 2 kJ/mol
Barrier: 224 ± 9 kJ/mol

Reactant: O[C@H]1N[C@]1(P)C(F)=S
Product: F.O[C@H]1N[C@@]12PC2=S
Reaction energy: 125 ± 2 kJ/mol
Barrier: 258 ± 2 kJ/mol

Reactant: O[C@H]1N[C@]1(P)C(F)=S
Product: FC(=S)C1(P)C=N1.O
Reaction energy: 109 ± 2 kJ/mol
Barrier: 297 ± 2 kJ/mol

* * *

Reactant: CNC(C(=O)F)C1=CC1
Product: CNC(=C=O)C1=CC1.F
Reaction energy: 120 ± 3 kJ/mol
Barrier: 256 ± 3 kJ/mol

Reactant: CNC(C(=O)F)C1=CC1
Product: C=N.O/C(F)=C/C1=CC1
Reaction energy: 137 ± 3 kJ/mol
Barrier: 274 ± 3 kJ/mol

Reactant: CNC(C(=O)F)C1=CC1
Product: CNC=C1C=C1.O=CF
Reaction energy: 138 ± 3 kJ/mol
Barrier: 283 ± 3 kJ/mol

Reactant: CNC(C(=O)F)C1=CC1
Product: CN/C(C1=CC1)=C(/O)F
Reaction energy: 67 ± 3 kJ/mol
Barrier: 312 ± 3 kJ/mol

Reactant: CNC(C(=O)F)C1=CC1
Product: CN[C@H]1C2=C[C@H]2O[C@@H]1F
Reaction energy: 100 ± 3 kJ/mol
Barrier: 347 ± 3 kJ/mol

* * *

Reactant: N=C(F)/N=N\C(=O)F
Product: N#N.O=C(F)N[C]F
Reaction energy: -132 ± 2 kJ/mol
Barrier: 125 ± 2 kJ/mol

Reactant: N=C(F)/N=N\C(=O)F
Product: N=C1N=NC(F)(F)O1
Reaction energy: -65 ± 2 kJ/mol
Barrier: 204 ± 2 kJ/mol

Reactant: N=C(F)/N=N\C(=O)F
Product: F.N#C/N=N\C(=O)F
Reaction energy: 65 ± 2 kJ/mol
Barrier: 247 ± 2 kJ/mol

Reactant: N=C(F)/N=N\C(=O)F
Product: FC1=NN=C(F)ON1
Reaction energy: 147 ± 2 kJ/mol
Barrier: 247 ± 9 kJ/mol

* * *

Reactant: C=N/C(COC)=N/C
Product: COCC1=NCN1C
Reaction energy: 26 ± 2 kJ/mol
Barrier: 140 ± 2 kJ/mol

Reactant: C=N/C(COC)=N/C
Product: C=NC(=C)N=C.CO
Reaction energy: 64 ± 2 kJ/mol
Barrier: 282 ± 2 kJ/mol

Reactant: C=N/C(COC)=N/C
Product: C/N=C1\C(OC)N1C
Reaction energy: 79 ± 2 kJ/mol
Barrier: 291 ± 3 kJ/mol

* * *

Reactant: CC1=C(F)N(C)N1.C[SiH](C)C
Product: CC1=C([Si](C)(C)C)N(C)N1.F
Reaction energy: -103 ± 3 kJ/mol
Barrier: 274 ± 3 kJ/mol

Reactant: CC1=C(F)N(C)N1.C[SiH](C)C
Product: C[C@H]1NN(C)[C@]1(F)C[SiH](C)C
Reaction energy: -134 ± 3 kJ/mol
Barrier: 319 ± 3 kJ/mol

* * *

Reactant: N[SiH2]C1N=C(Cl)CO1
Product: N[SiH-][N+]1=COCC1Cl
Reaction energy: 66 ± 2 kJ/mol
Barrier: 200 ± 2 kJ/mol

Reactant: N[SiH2]C1N=C(Cl)CO1
Product: Clc1cocn1.N[SiH3]
Reaction energy: 52 ± 2 kJ/mol
Barrier: 206 ± 2 kJ/mol

Reactant: N[SiH2]C1N=C(Cl)CO1
Product: N[SiH2]/C=N/C(Cl)C=O
Reaction energy: 27 ± 2 kJ/mol
Barrier: 269 ± 2 kJ/mol

Reactant: N[SiH2]C1N=C(Cl)CO1
Product: Cl[C@]12CO[C@H](N1)[SiH2]N2
Reaction energy: 30 ± 2 kJ/mol
Barrier: 285 ± 2 kJ/mol

Reactant: N[SiH2]C1N=C(Cl)CO1
Product: N[SiH2]/C=N/C(Cl)=C\O
Reaction energy: 25 ± 2 kJ/mol
Barrier: 325 ± 2 kJ/mol

* * *

Reactant: CN/C(S)=N/OC(=S)Cl
Product: CNC(=S)N1OC1(S)Cl
Reaction energy: 39 ± 3 kJ/mol
Barrier: 129 ± 3 kJ/mol

Reactant: CN/C(S)=N/OC(=S)Cl
Product: C[NH2+]/C([S-])=N/OC(=S)Cl
Reaction energy: 57 ± 3 kJ/mol
Barrier: 137 ± 3 kJ/mol

Reactant: CN/C(S)=N/OC(=S)Cl
Product: CN/C(S)=N/SC(=O)Cl
Reaction energy: -178 ± 3 kJ/mol
Barrier: 157 ± 9 kJ/mol

Reactant: CN/C(S)=N/OC(=S)Cl
Product: CNC1=NS1.OC(=S)Cl
Reaction energy: 23 ± 3 kJ/mol
Barrier: 183 ± 9 kJ/mol

Reactant: CN/C(S)=N/OC(=S)Cl
Product: CN/C(=N/O)SC(=S)Cl
Reaction energy: 7 ± 3 kJ/mol
Barrier: 187 ± 3 kJ/mol

Reactant: CN/C(S)=N/OC(=S)Cl
Product: C/N=C(\S)NOC(=S)Cl
Reaction energy: 42 ± 3 kJ/mol
Barrier: 204 ± 3 kJ/mol

Reactant: CN/C(S)=N/OC(=S)Cl
Product: CNC(=S)N=O.S=CCl
Reaction energy: 124 ± 9 kJ/mol
Barrier: 265 ± 3 kJ/mol

Reactant: CN/C(S)=N/OC(=S)Cl
Product: CN=C=NOC(=S)Cl.S
Reaction energy: 145 ± 3 kJ/mol
Barrier: 266 ± 3 kJ/mol

Reactant: CN/C(S)=N/OC(=S)Cl
Product: CNC(=S)NOC(=S)Cl
Reaction energy: -13 ± 3 kJ/mol
Barrier: 293 ± 3 kJ/mol

* * *

Reactant: C#CC[C@]1(F)[C@@H]2CN21
Product: C#CC/C(F)=C\N=C
Reaction energy: -103 ± 2 kJ/mol
Barrier: 154 ± 2 kJ/mol

Reactant: C#CC[C@]1(F)[C@@H]2CN21
Product: C#CC/C(F)=N/C=C
Reaction energy: -144 ± 2 kJ/mol
Barrier: 166 ± 2 kJ/mol

Reactant: C#CC[C@]1(F)[C@@H]2CN21
Product: C#CCC1=NCC1F
Reaction energy: -87 ± 2 kJ/mol
Barrier: 252 ± 2 kJ/mol

* * *

Reactant: CCC1=CC1=O.SC1COCN1
Product: CCC1=C(O)C1.SC1COC=N1
Reaction energy: 20 ± 4 kJ/mol
Barrier: 153 ± 4 kJ/mol

* * *

Reactant: CCC1=CNC(O)(CC)O1
Product: CC/C([O-])=C/[NH+]=C(\O)CC
Reaction energy: 60 ± 3 kJ/mol
Barrier: 90 ± 3 kJ/mol

Reactant: CCC1=CNC(O)(CC)O1
Product: CCc1cnc(CC)o1.O
Reaction energy: -24 ± 3 kJ/mol
Barrier: 170 ± 3 kJ/mol

Reactant: CCC1=CNC(O)(CC)O1
Product: CCC(=O)CNC(=O)CC
Reaction energy: -84 ± 3 kJ/mol
Barrier: 182 ± 3 kJ/mol

Reactant: CCC1=CNC(O)(CC)O1
Product: CCC(=O)OC(C=N)CC
Reaction energy: -26 ± 3 kJ/mol
Barrier: 203 ± 3 kJ/mol

Reactant: CCC1=CNC(O)(CC)O1
Product: CCC(=O)C/N=C(\O)CC
Reaction energy: -26 ± 3 kJ/mol
Barrier: 290 ± 3 kJ/mol

* * *

Reactant: C=C1NSC(C)C12CC2
Product: CC1=NSC(C)C12CC2
Reaction energy: -61 ± 3 kJ/mol
Barrier: 246 ± 3 kJ/mol

Reactant: C=C1NSC(C)C12CC2
Product: C=CC1=C(C)NSC1C
Reaction energy: -52 ± 3 kJ/mol
Barrier: 262 ± 9 kJ/mol

Reactant: C=C1NSC(C)C12CC2
Product: C=C(N)C1(C(C)=S)CC1
Reaction energy: -14 ± 3 kJ/mol
Barrier: 269 ± 9 kJ/mol